Calculated start, saddle point and product (electronic energies, gas phase; machine-learned potential, ±0.5 kcal/mol)

C=CNOC(=C)F → N=CCCC(=O)F ([3,3] sigmatropic shift)

13
reactant, positions in Å
C 2.113 -0.010 -0.393
C 1.032 0.756 -0.259
N 0.402 1.004 0.973
O -1.032 0.856 0.853
C -1.394 -0.398 0.514
C -2.207 -0.716 -0.477
F -0.889 -1.317 1.347
H 2.640 -0.049 -1.334
H 2.508 -0.580 0.437
H 0.611 1.322 -1.078
H 0.694 0.342 1.685
H -2.554 0.060 -1.136
H -2.541 -1.732 -0.596

13
transition state, 8 kcal/mol above the reactant
C 1.310 -0.117 -0.660
C 0.875 1.087 -0.227
N 0.487 1.330 1.067
O -1.198 0.837 1.058
C -1.231 -0.408 0.759
C -1.417 -0.939 -0.464
F -0.907 -1.244 1.778
H 1.610 -0.265 -1.687
H 1.470 -0.929 0.036
H 0.707 1.904 -0.917
H 0.792 0.567 1.670
H -1.656 -0.277 -1.279
H -1.462 -2.008 -0.599

13
product, -70 kcal/mol relative to the reactant
C 0.654 -0.390 -0.445
C 0.985 1.023 -0.055
N 1.543 1.409 1.020
O -2.530 0.373 0.846
C -1.613 -0.345 0.655
C -0.856 -0.592 -0.615
F -1.111 -1.097 1.666
H 1.134 -0.620 -1.397
H 1.042 -1.080 0.303
H 0.696 1.794 -0.769
H 1.758 0.608 1.615
H -1.266 0.074 -1.370
H -1.054 -1.620 -0.919

Bond lengths, start to saddle to product (Å; atoms in order): N3–O4 1.45, 1.76, 4.21; C1–C6 4.38, 2.86, 1.53